Isomers by computed energy, kcal/mol (gas phase, no zero-point energy; best shapes found; from a machine-learned potential, ±0.5 kcal/mol)

isomer,energy
C/C=C\C(F)=C/c1ccc(C(F)(F)F)cc1,0
F/C(=C/c1ccc(C(F)(F)F)cc1)C1CC1,7
F[C@H]1C=C2C=CC(C(F)(F)F)=C[C@H]2[C@@H]2C[C@@H]21,21

---

isomer,energy
CC(=S)CC(C)Cl,0
CC(=S)C(C)(C)Cl,0
C/C(Cl)=C(\C)CS,3
C=C(C)C(C)(S)Cl,7
C[C@@]1(Cl)C[C@]1(C)S,14